Isomers by computed energy, kcal/mol (gas phase, electronic energies; best shapes found; ±0.8 kcal/mol)

isomer,energy
C[C@H]1OC[C@H](Br)[C@@]1([SiH3])S,0
C=C[C@]([SiH3])(S)[C@@H](Br)CO,12
C=COC[C@H](Br)[C@@H]([SiH3])S,18

---

isomer,energy
CC(=S)[C@]12CN[C@](C)(CO1)C2,0
CC(=S)C1(C)CN=C(C)CO1,2
C=C1COC(C)(C(C)=S)CN1,9
C=C(CO)N/C=C(\C)C(C)=S,10
C=C1COS/C(C)=C(/C)CN1,24